Computed reactions, easiest found (electronic energies, gas phase; products apart; ±0.6 kcal/mol)

CC(F)=C=CN[SiH2]CN
1. CC#C/C=N/[SiH2]CN.F; energy change 12.4 kcal/mol; barrier 35.2 kcal/mol  (loss of hydrogen fluoride)
2. C/C(F)=C\C=N\[SiH2]CN; energy change -17.1 kcal/mol; barrier 48.3 kcal/mol  ([1,3] hydrogen shift)
3. C#CC(=C)F.NC[SiH2]N; energy change 22.7 kcal/mol; barrier 66.7 kcal/mol
4. CC(F)=C=CN[SiH](C)N; energy change -39.1 kcal/mol; barrier 67.6 kcal/mol